Loss of water, calculated (gas phase, no zero-point energy; products apart; closed-shell steps only; ±0.6 kcal/mol)

(reaction energy; kcal/mol)
- CC1OCC(Cl)=CN1O → CC1N=C=C(Cl)CO1.O: 17
- C[C@@](F)(CN)[C@H](N)O → CC(F)(C=N)CN.O: 15
- C=C[SiH2]C(C)(N)O → C=C/[SiH]=C(/C)N.O: 31
- C[C@@H](ON)[C@@](C)(O)F → C/C(F)=C(\C)ON.O: 27
- CC[C@@](C)(O)[C@@H](C)F → CC/C(C)=C(\C)F.O: 15
- CN(O)C(=O)CCl → C=NC(=O)CCl.O: -13
- C/C(CC(C)O)=N/C=S → C/C=C/C(C)=N\C=S.O: 13
- CCC(O)/C(OC)=C(/C)O → CC/C=C(/OC)C(C)=O.O: 0
- C=CC(=O)P(NCF)N(C)O → C=CC(=O)P(N=C)NCF.O: -23
- C=C(O)C1CNCN1C → C#CC1CNCN1C.O: 35
- CN(O)CCl → C=NCCl.O: -20
- CC(N)BCCO → C=CBC(C)N.O: 9
- C/C=C(/O)OC(C)C(=O)O → C/C=C1/OC(=O)C(C)O1.O: 6
- CC1OCC(Cl)=CN1O → CC1N=CC(Cl)=CO1.O: -28
- C/N=C(\C)N(O)P → C/N=C(\C)N=P.O: -15